Easiest reactions found, calculated (electronic energies, gas phase; products apart; closed-shell steps only; machine-learned potential)

{
 "reactant": "C=C(S)[C@@H]1C[C@](C)(CC)C1",
 "reactions_kj_mol": [
  {
   "product": "C=C(C)CC.C=CC(=C)S",
   "reaction_energy": 83,
   "barrier": 292,
   "error": 9,
   "type": "retro-[2+2] cycloaddition"
  },
  {
   "product": "C=C=C1CC(C)(CC)C1.S",
   "reaction_energy": 144,
   "barrier": 358,
   "error": 3,
   "type": "loss of hydrogen sulfide"
  },
  {
   "product": "C=C1C[C@](C)(CC)C[C@@H]1S",
   "reaction_energy": -72,
   "barrier": 376,
   "error": 9
  }
 ]
}

* * *

{
 "reactant": "CC/C(OOC)=C(/N)O",
 "reactions_kj_mol": [
  {
   "product": "C=O.CCC(=O)C(N)O",
   "reaction_energy": -233,
   "barrier": 7,
   "error": 3,
   "type": "loss of formaldehyde"
  }
 ]
}

* * *

{
 "reactant": "N=NCN",
 "reactions_kj_mol": [
  {
   "product": "N#N.[CH2-][NH3+]",
   "reaction_energy": 60,
   "barrier": 107,
   "error": 1,
   "type": "loss of nitrogen"
  },
  {
   "product": "N.[CH2-][N+]#N",
   "reaction_energy": 42,
   "barrier": 240,
   "error": 1,
   "type": "loss of ammonia"
  },
  {
   "product": "NN1CN1",
   "reaction_energy": 127,
   "barrier": 368,
   "error": 1
  }
 ]
}